Computed reactant, transition state and product (gas phase, no zero-point energy; from a machine-learned potential, ±3 kJ/mol)

C=N/C(CO)=N\C(C)C → C/N=C(/CO)N=C(C)C ([1,5] hydrogen shift)

Start (Å)
C -1.3 -0.7 -2.2
N -0.2 -0.2 -1.9
C 0.5 -0.7 -0.8
C 1.3 -2.0 -1.1
O 2.0 -2.3 0.0
N 0.6 -0.2 0.3
C -0.2 1.0 0.6
C -1.3 0.7 1.5
C 0.8 2.0 1.3
H -1.9 -0.3 -3.1
H -1.8 -1.5 -1.6
H 0.6 -2.7 -1.4
H 1.9 -1.8 -2.0
H 1.8 -1.7 0.7
H -0.6 1.5 -0.3
H -2.0 0.0 1.1
H -1.9 1.6 1.8
H -1.0 0.2 2.5
H 0.3 3.0 1.5
H 1.6 2.3 0.6
H 1.2 1.6 2.2

Saddle point (Å), 120 kJ/mol above the start
C -1.2 0.4 -1.6
N -0.3 -0.5 -1.8
C 0.5 -0.9 -0.9
C 1.5 -2.1 -1.2
O 2.2 -2.4 -0.0
N 0.7 -0.2 0.2
C -0.1 0.7 0.6
C -1.4 0.2 1.4
C 0.5 2.0 1.2
H -1.4 1.1 -2.4
H -2.1 0.1 -1.0
H 0.9 -3.0 -1.4
H 2.1 -1.8 -2.0
H 2.2 -1.6 0.5
H -0.7 1.1 -0.5
H -1.7 -0.7 0.9
H -2.2 1.0 1.4
H -1.1 0.0 2.4
H -0.3 2.7 1.3
H 1.3 2.3 0.6
H 0.9 1.7 2.2

Product (Å), -18 kJ/mol from the start
C -1.5 0.5 -1.9
N -0.7 -0.7 -1.9
C 0.3 -0.7 -1.1
C 1.2 -1.9 -1.1
O 1.6 -2.3 0.2
N 0.8 0.4 -0.3
C 0.2 0.6 0.8
C -1.0 -0.1 1.4
C 0.8 1.8 1.6
H -1.8 0.7 -2.9
H -2.5 0.3 -1.3
H 0.7 -2.7 -1.6
H 2.1 -1.6 -1.7
H 2.2 -1.6 0.6
H -1.1 1.4 -1.4
H -1.2 -1.0 0.9
H -1.8 0.6 1.4
H -0.8 -0.3 2.5
H -0.0 2.5 1.8
H 1.6 2.3 1.1
H 1.1 1.4 2.6

Changing bonds at start, saddle and product (Å; atoms numbered as listed): C7-H15 1.09, 1.35, 2.74; C1-H15 3.02, 1.37, 1.09


C[C@H]1CCS[C@@H](N)O1 → CC(CCS)OC=N

Start (Å)
C 0.8 0.2 2.2
C -0.0 0.1 1.0
C -0.3 1.4 0.3
C -1.1 1.3 -1.0
S -0.3 0.2 -2.2
C -0.0 -1.2 -1.0
N 0.8 -2.2 -1.7
O 0.7 -0.8 0.1
H 1.7 0.7 2.0
H 0.3 0.8 3.0
H 1.0 -0.8 2.6
H -1.0 -0.4 1.2
H 0.6 1.9 0.1
H -0.9 2.0 1.0
H -2.1 0.8 -0.7
H -1.3 2.2 -1.4
H -1.0 -1.6 -0.8
H 0.3 -2.6 -2.5
H 1.7 -1.8 -2.0

Saddle point (Å), 210 kJ/mol above the start
C 0.6 0.4 2.3
C -0.1 -0.0 1.1
C -0.2 1.1 0.0
C -1.2 0.9 -1.1
S -0.7 0.3 -2.8
C 0.3 -1.5 -0.6
N 0.9 -1.9 -1.6
O 0.7 -1.1 0.5
H 1.6 0.8 2.1
H 0.0 1.1 2.9
H 0.8 -0.5 3.0
H -1.1 -0.5 1.3
H 0.8 1.3 -0.3
H -0.5 2.0 0.6
H -2.1 0.4 -0.8
H -1.6 1.9 -1.4
H -0.8 -1.4 -0.8
H 0.4 -1.4 -2.5
H 1.9 -1.8 -1.6

Product (Å), +47 kJ/mol from the start
C 0.6 0.3 2.0
C -0.2 0.1 0.7
C -0.3 1.4 -0.1
C -1.1 1.3 -1.4
S -0.1 1.0 -2.9
C 0.4 -2.1 0.0
N 1.0 -3.0 -0.5
O 0.5 -0.8 -0.2
H 1.6 0.6 1.8
H 0.1 0.9 2.6
H 0.7 -0.7 2.5
H -1.2 -0.3 0.9
H 0.6 1.9 -0.2
H -0.9 2.1 0.6
H -1.9 0.5 -1.3
H -1.6 2.3 -1.6
H -0.4 -2.3 0.7
H 0.4 -0.1 -2.4
H 1.7 -2.7 -1.1

Changing bonds at start, saddle and product (Å; atoms numbered as listed): S5-C6 1.84, 2.96, 4.28; N7-H18 1.01, 1.09, 3.54; S5-H18 2.88, 2.06, 1.34


CSC1=CC1[N+](=O)[O-] → CSC1=CC1ON=O ([2,3] sigmatropic shift)

Start (Å)
C 0.9 -1.8 -0.4
C 0.7 -0.8 0.4
C -0.3 -1.1 -0.6
S 1.1 0.2 1.7
C -0.1 1.5 1.4
N -0.5 -0.1 -1.7
O -1.6 -0.0 -2.3
O 0.5 0.6 -2.0
H 1.6 -2.6 -0.8
H -1.3 -1.5 -0.4
H 0.1 2.3 2.2
H -1.1 1.1 1.5
H 0.1 2.0 0.5

Saddle point (Å), 139 kJ/mol above the start
C 1.0 -1.4 -0.6
C 0.6 -0.6 0.4
C -0.4 -1.0 -0.5
S 1.0 0.5 1.6
C -0.6 1.2 2.0
N 0.0 0.1 -2.3
O -0.4 0.9 -3.2
O 1.2 -0.2 -2.3
H 1.7 -2.2 -1.0
H -1.4 -1.3 -0.7
H -0.5 1.9 2.7
H -1.3 0.4 2.3
H -1.0 1.7 1.1

Product (Å), +16 kJ/mol from the start
C 0.8 -1.0 -1.0
C 0.4 -0.3 0.2
C -0.6 -0.9 -0.5
S 1.0 0.6 1.5
C -0.6 1.0 2.4
N 0.1 -0.0 -3.0
O 0.4 0.6 -3.9
O 1.2 -0.2 -2.1
H 1.3 -1.9 -1.0
H -1.6 -1.1 -0.6
H -0.3 1.6 3.2
H -1.0 0.1 2.7
H -1.2 1.5 1.7

Bond lengths, start to saddle to product (Å; atoms in order): C3-N6 1.50, 2.19, 2.79; C1-O8 2.89, 2.09, 1.43